Lowest calculated barriers found (gas phase, no zero-point energy; reactants and products apart; ±2 kJ/mol)

reaction, barrier, reaction energy (kJ/mol)
Br.COS(C)(=O)=O -> CO.CS(=O)(=O)Br | 199 | 34
Br.COS(C)(=O)=O -> CBr.COS(=O)O | 276 | 37
Br.COS(C)(=O)=O -> COS(C)=O.OBr | 284 | 201